Lowest calculated barriers found (electronic energies, gas phase; reactants and products apart; from a machine-learned potential, ±0.6 kcal/mol)

Reactions of CBC.O=C/C=C/CCl

| product | barrier (kcal/mol) | reaction energy (kcal/mol) |
|---|---|---|
| CB(C)C(C=O)CCCl | 4.3 | -32.3 |
| CB(C)OC/C=C/CCl | 4.6 | -52.6 |
| CB[C@H](C=O)[C@H](C)CCl | 19.1 | -23.2 |
| C/C=C/C=O.CB(C)Cl | 47.9 | -42.2 |

---

Reactions of C#C/C=C\CCl.C1=CCC=C1

| product | barrier (kcal/mol) | reaction energy (kcal/mol) |
|---|---|---|
| C#C[C@H]1[C@@H](CCl)[C@H]2C=C[C@@H]1C2 | 16.4 | -27.3 |
| ClC/C=C\C1=C[C@H]2C=C[C@@H]1C2 | 20.8 | -32.6 |

---

Reactions of C[C@]12CC[C@@]1(C)C(=S)S2

| product | barrier (kcal/mol) | reaction energy (kcal/mol) |
|---|---|---|
| CC1=C(C)CC1.S=C=S | 46.4 | +8.8 |
| C[C@]12CCC(=S)[C@@]1(C)S2 | 57.3 | -15.3 |